Loss of hydrogen chloride, calculated (gas phase, no zero-point energy; products apart; closed-shell steps only; machine-learned potential, ±3 kJ/mol)

(barrier, reaction energy; kJ/mol)
C=C1CC(P)(Cl)CN1C | C=C1CC(=P)CN1C.Cl | 205 | 66
C[C@@H]1C(Cl)(Cl)OO[C@@]1(O)Cl | CC1=C(Cl)OOC1(O)Cl.Cl | 193 | 55
CC1=C[C@@H](C)[C@@](N)(Cl)C1=C=N | CC1=CC(C)C(N)=C1C#N.Cl | 50 | -68
C[C@@H]1N[C@@]1(Cl)NCCCl | CC1N/C1=N\CCCl.Cl | 115 | 85
[C-]#[N+]CC(O)(Cl)C=O | Cl.[C-]#[N+]/C=C(/O)C=O | 197 | 52
C=NC(=C)C(C)(C)Cl | C=NC(=C)C(=C)C.Cl | 193 | 72
OCC1(Cl)COCCO1 | Cl.O/C=C1/COCCO1 | 178 | 80